Easiest reactions found, calculated (gas phase, no zero-point energy; products apart; closed-shell steps only; ±3 kJ/mol)

Reactions of C=NC#CP(CC)NN
→ C=C.C=NC=C=PNN: energy change 128 kJ/mol, barrier 220 kJ/mol
→ CCP(=C=C=NC)=NN: energy change 64 kJ/mol, barrier 233 kJ/mol
→ CC=P(=C=C=NC)NN: energy change 109 kJ/mol, barrier 290 kJ/mol
→ NNP1C=C=NCCC1: energy change -59 kJ/mol, barrier 380 kJ/mol